Substituent effects on [R]C=C[N+](=O)[O-] with trimethylphosphine (substitution at oxygen), computed (gas phase, electronic energies; relative to separate molecules; lowest routes found; from a machine-learned potential)

R = dimethylphosphino: CP(C)/C=C/[N+](=O)[O-].CP(C)C → CP(C)(C)=O.CP(C)/C=C/N=O

barrier, kcal/mol
CP(C)C.O=[N+]([O-])/C=C/CCl → CP(C)(C)=O.O=N/C=C/CCl: 30 ± 2
CP(C)/C=C/[N+](=O)[O-].CP(C)C → CP(C)(C)=O.CP(C)/C=C/N=O: 30 ± 1
CP(C)C.O=[N+]([O-])/C=C/S → CP(C)(C)=O.O=N/C=C/S: 30 ± 2
C/C=C/[N+](=O)[O-].CP(C)C → C/C=C/N=O.CP(C)(C)=O: 30 ± 2
CN(C)/C=C/[N+](=O)[O-].CP(C)C → CN(C)/C=C/N=O.CP(C)(C)=O: 35 ± 2